Lowest calculated barriers found (electronic energies, gas phase; reactants and products apart; closed-shell steps only)

# CN(C)P(Cl)CCO
* CN(C)/P=C/CO.Cl, barrier 196 ± 2 kJ/mol; energy change 164 ± 2 kJ/mol
* C=CP(Cl)N(C)C.O, barrier 267 ± 2 kJ/mol; energy change 49 ± 2 kJ/mol
* C=C.CN(C)P(O)Cl, barrier 354 ± 2 kJ/mol; energy change 6 ± 2 kJ/mol
* CNP(Cl)CCOC, barrier 374 ± 2 kJ/mol; energy change 9 ± 2 kJ/mol
* C=O.CN(C)P(C)Cl, barrier 385 ± 2 kJ/mol; energy change 70 ± 2 kJ/mol
# CBC(O)=C=O.S=C1CSNO1
* CB(ONSCC=S)C(O)=C=O, barrier 113 ± 4 kJ/mol; energy change -168 ± 4 kJ/mol
* C[BH-]1C(=O)C(=O)C2(S)CSN[O+]12, barrier 131 ± 4 kJ/mol; energy change -85 ± 4 kJ/mol
# C=C1CC[C@@H](F)[C@H]1C
* C=C1CC=CC1C.F, barrier 246 ± 2 kJ/mol; energy change 60 ± 2 kJ/mol
* C[C@@H]1[C@]2(F)CC[C@]12C, barrier 349 ± 9 kJ/mol; energy change 122 ± 2 kJ/mol
# NCC(F)F.Oc1ncc[nH]1
* NCC(F)F.O=c1[nH]cc[nH]1, barrier -4 ± 3 kJ/mol; energy change -36 ± 3 kJ/mol
* NCC(F)(F)[C@@H]1C=N[C@@H](O)N1, barrier 309 ± 3 kJ/mol; energy change 6 ± 3 kJ/mol
* F.NCC(F)c1cnc(O)[nH]1, barrier 317 ± 3 kJ/mol; energy change -19 ± 3 kJ/mol
# C=C(Cl)SCS.CC(=S)C(S)Cl
* C=C(S[C@@](C)(Cl)SCS)[C@H](S)Cl, barrier 124 ± 4 kJ/mol; energy change -71 ± 4 kJ/mol
# C=C/C(=C(/C)N)C(C)(C)O
* C/C=C(\C(C)=N)C(C)(C)O, barrier 118 ± 3 kJ/mol; energy change -26 ± 3 kJ/mol
* CC(C)(O)C1=CCC1(C)N, barrier 195 ± 3 kJ/mol; energy change 18 ± 3 kJ/mol
* C=C/C=C(/C)N.CC(C)=O, barrier 256 ± 3 kJ/mol; energy change 16 ± 3 kJ/mol
* C/C=C(/C(C)=N)C(C)(C)O, barrier 257 ± 3 kJ/mol; energy change -10 ± 3 kJ/mol
* C.C=C/C(C(C)=O)=C(/C)N, barrier 342 ± 3 kJ/mol; energy change -2 ± 3 kJ/mol